[R]NC(=S)NC ([1,3] hydrogen shift): computed barriers for 5 substituents R (gas phase, electronic energies; lowest routes found; machine-learned potential, ±2 kJ/mol)

R = carboxymethyl: CNC(=S)NCC(=O)O → C/N=C(\[S-])[NH2+]CC(=O)O

| R | barrier (kJ/mol) | reaction energy (kJ/mol) |
|---|---|---|
| dimethylphosphino | 207 | 130 |
| methylsulfonyl | 228 | 171 |
| methylthio | 216 | 150 |
| H | 193 | 118 |
| carboxymethyl | 189 | 112 |